[1,4] hydrogen shift, calculated (gas phase, electronic energies; closed-shell steps only; from a machine-learned potential)

(reaction energy, barrier; kcal/mol)
C=C([SiH2]C)N(O)NC → CN/[N+]([O-])=C(/C)[SiH2]C: -7.6 ± 0.6, 31.3 ± 0.6
CC(N)C(N)=C=N → CC(N)C(=N)[C]N: 16.1 ± 0.5, 38.3 ± 0.5
COC1(S)SCNC1=O → COC1([S-])SC[NH2+]C1=O: 35.1 ± 0.6, 39.0 ± 0.7
CC1=C2N=C=CC2(C)NN1C → C=C1C2=[NH+][C-]=CC2(C)NN1C: -6.5 ± 2.1, 43.2 ± 2.2
CC#CN(C)P → C/C=[C-]/[N+](C)=P: 15.6 ± 0.4, 43.5 ± 0.4
O=C=C(C#CSS)C=O → O=C=C(C=O)C=C=S=S: 6.7 ± 0.6, 47.1 ± 0.7
CC1=NC=C(S)CC1(O)ON → C[C@H]1N=CC(=[SH+])C[C@]1(O)O[NH-]: 40.9 ± 2.2, 57.2 ± 2.1
C=C1N=N[C@]2(Br)[SiH2][C@H]12 → CC1=[N+]=N[C@]2(Br)[SiH-][C@H]12: -2.6 ± 0.6, 57.2 ± 0.6
CC#CC1=C(ON)SNSC1 → CC#CC1CSN[S+]=C1O[NH-]: 34.5 ± 0.8, 58.1 ± 0.8
CC#CN(C)P → C=[N+](P)/[C-]=C/C: 31.7 ± 0.4, 64.0 ± 0.4